Easiest reactions found, calculated (gas phase, electronic energies)

reactant: C/N=C1/CC1CN
product: C=NC(=C)CCN
barrier: 225 ± 9 kJ/mol
reaction energy: -76 ± 2 kJ/mol

reactant: C/N=C1/CC1CN
product: C/N=C(C)\C=C\N
barrier: 227 ± 9 kJ/mol
reaction energy: -123 ± 2 kJ/mol